Easiest reactions found, calculated (electronic energies, gas phase; reactants and products apart; machine-learned potential, ±0.02 eV)

# C=C([SiH3])CO.F/N=C(/Cl)SCl

| product | barrier (eV) | reaction energy (eV) |
|---|---|---|
| O/C=C(/[SiH3])CC(Cl)(NF)SCl | 1.43 | -1.13 |
| C=C(CO)[SiH2]F.N=C(Cl)SCl | 2.18 | -4.34 |

# O=C1CCC(Br)N1

| product | barrier (eV) | reaction energy (eV) |
|---|---|---|
| Br.O=C1CCC=N1 | 1.35 | 1.19 |
| OC1=NC(Br)CC1 | 2.29 | 0.55 |
| OC1=CCC(Br)N1 | 3.44 | 1.11 |
| NC(Br)CC=C=O | 3.69 | 1.39 |
| N=C(Br)CCC=O | 4.09 | 1.25 |